Isomers by computed energy, kcal/mol (gas phase, no zero-point energy; best shapes found; machine-learned potential, ±0.6 kcal/mol)

C[C@H]1ON=C[C@](O)(CCl)O1 < C[C@H]1ON=C[C@@](Cl)(CO)O1 < CC(O)O/N=C\C(=O)CCl < C=COC(O)(CCl)CN=O < C[C@H]1ON[C][C@](O)(CCl)O1
0.0, 0.2, 2.6, 32.6, 34.8

C/N=C1\CCC(N)C1 < C/N=C1/CCC(N)C1 < CNC1(C)CCC=N1 < CNC1(C)CC=CN1 < C/N=C(/C)CCC=N < C=C(CCC=N)NC
0.0, 0.4, 0.5, 6.9, 13.5, 15.1

O=C(F)CS/C(F)=C\F < O=C(CF)C(F)C(F)=S < FC(=S)[C@H](F)[C@@]1(F)CO1 < F/C(S)=C(\F)C1(F)CO1
0.0, 7.8, 22.9, 33.8

CC12OCN(CC1=O)O2 < C=C1ON(CO)CC1=O < C=C1OCN(O)CC1=O < CC12OCN(C=C1O)O2
0.0, 10.5, 12.5, 20.6